Calculated relative energies of isomers, eV (gas phase, electronic energies; best shapes found; from a machine-learned potential)

isomer,energy
C=C/C(C)=C(/C)BC,0.00
B/C=C(C)\C(C)=C/C,0.37 ± 0.02
BC/C(C)=C(/C)C=C,0.49 ± 0.02
B/C=C(/C)C1(C)CC1,0.77 ± 0.02

isomer,energy
O=C1C=NC(=C=C=C=S)SC1,0.00
O=C1CSC2(C=C=C=S)N=C12,1.39 ± 0.03
N#CC(=[OH+])CSC#CC#C[S-],1.82 ± 0.09
OC1=C=NC(=C=C=C=S)SC1,1.94 ± 0.03

isomer,energy
C[C@@H]1CC[C@H](C(=O)O)C1,0.00
COC(=O)C1CCCC1,0.52 ± 0.02
COC(O)=C1CCCC1,1.69 ± 0.02
CO[C@@]1(O)[C@@H]2CC[C@H]1C2,2.05 ± 0.02
COC1OC12CCCC2,2.15 ± 0.02
C=CCC/C=C(\O)OC,2.32 ± 0.02

isomer,energy
CC(=O)C1CCNN1,0.00
C/C(O)=C1/CCNN1,0.41 ± 0.02
C=C(NNC)C(C)=O,0.46 ± 0.02
C=NNC(=C)C(C)O,0.78 ± 0.02

isomer,energy
C=CC(C)CCC,0.00
C=CCC(C)CC,0.02 ± 0.01
CC1[C@@H](C)C[C@@H]1C,0.05 ± 0.01

isomer,energy
C#CC1CCC(C)=C1C=C,0.00
C#CC1CC=C(C)/C1=C\C,0.03 ± 0.02
C=C[C@@]12C(=C)[C@@H]1CC=C2C,0.30 ± 0.02

isomer,energy
C[C@@H]1C[C@@H](S)C(F)=N1,0.00
CC1CCC(F)=[N+]1[S-],0.67 ± 0.02
CC1CC=C(F)N1S,0.90 ± 0.02
C=CCC/C(F)=N/S,0.96 ± 0.02

isomer,energy
CCCC(N)=O,0.00
CCOC(C)=N,0.82 ± 0.02
C=C(N)OCC,1.35 ± 0.02

isomer,energy
CSC(=O)/C=C(\C)N,0.00
CSC1=CC(N)CO1,0.98 ± 0.02
CO/C(=C\C=N)SC,1.54 ± 0.02
C=C(OCC=N)SC,1.68 ± 0.02

isomer,energy
C=C(N)C(CCCC)OC=O,0.00
C=C(N)C(O)(C=O)CCCC,0.44 ± 0.03
C[C@@H]1CC[C@@](O)(C=O)[C-]([NH3+])C1,1.89 ± 0.03